[1,4] hydrogen shift, calculated reaction energy and barrier (electronic energies, gas phase; closed-shell steps only)

reaction energy, barrier in kcal/mol
CC=C=C(N)NO | C/C=C/C(N)=[NH+]\[O-] | -19.8 ± 0.5 | 17.1 ± 0.5
CN(C)C1=C(O)CCS1 | C[NH+](C)C1=C([O-])CCS1 | 19.1 ± 0.6 | 20.9 ± 0.6
CC=C=C(CCN)NC | C=[NH+][C-](/C=C/C)CCN | 8.0 ± 0.6 | 37.3 ± 0.6
C/C(CO)=C1/C=CC=[S+]1 | C=C(C[OH2+])c1cccs1 | 20.8 ± 0.6 | 37.5 ± 0.7
O=C1[C@H](N=S)C[C@H]1F | [O-]C1=C(F)CC1[NH+]=S | 15.1 ± 2.1 | 38.6 ± 2.1
C/C=N\C1CCC(=S)C1 | C/C=[NH+]\C1CC=C([S-])C1 | 35.1 ± 0.6 | 40.4 ± 0.6
C=C(S)C1(S)CC1 | CC(=[SH+])C1([S-])CC1 | 30.8 ± 0.5 | 43.9 ± 0.5
S=CN1CS1 | S/C=[N+]1\[CH-]S1 | 49.7 ± 0.4 | 53.6 ± 0.4
C=C(C)/C=C/NCO | C=C(C)C[CH-]/[NH+]=C/O | 39.4 ± 0.6 | 55.8 ± 0.6
CCSCC1(C)CC(C)=NS1 | CCSCC1(C)C=C(C)N=[SH]1 | 43.3 ± 0.8 | 55.9 ± 0.8
C=C1N2NC(=O)COC12C | CC1=[N+]2N=C([O-])COC12C | 25.8 ± 0.7 | 57.3 ± 0.7
C=c1nc(C)c(=C)[nH]1 | C=c1[n-]c(=C)c(C)[nH+]1 | 26.1 ± 2.1 | 76.7 ± 0.8